Lowest calculated barriers found (gas phase, electronic energies; products apart; closed-shell steps only; from a machine-learned potential)

Start: C=CS(=O)(=O)CCC(=C)C
1. CC12CCC=S(=O)(CC1)O2; barrier 2.06 ± 0.03 eV; energy change 0.81 ± 0.03 eV
2. C=CS(=O)(O)=CCC(=C)C; barrier 2.73 ± 0.03 eV; energy change 2.08 ± 0.03 eV  ([1,3] hydrogen shift)
3. C=C1CCC=S(=O)(O)CC1; barrier 3.29 ± 0.03 eV; energy change 1.18 ± 0.03 eV
4. C=CC.C=CS(=O)(=O)C=C; barrier 3.48 ± 0.09 eV; energy change 1.28 ± 0.03 eV  (loss of propene)
5. C=C(C)C[C@H]1[C@H](C)S1(=O)=O; barrier 3.50 ± 0.09 eV; energy change 0.52 ± 0.03 eV


Start: C=CS(=O)(=O)CCc1ccc(C(F)(F)F)cc1
1. O=S12=CCC3(C=CC(C(F)(F)F)=CC3O1)CC2; barrier 3.99 ± 0.05 eV; energy change 2.38 ± 0.05 eV


Start: C#CCCS(=O)(=O)C=C
1. CC1C=C=CCS1(=O)=O; barrier 2.16 ± 0.09 eV; energy change -0.06 ± 0.03 eV
2. O=S12=CCC=C(CC1)O2; barrier 2.53 ± 0.03 eV; energy change 1.29 ± 0.03 eV
3. C#CCC=S(=O)(O)C=C; barrier 2.74 ± 0.03 eV; energy change 2.11 ± 0.03 eV  ([1,3] hydrogen shift)
4. C#CCCS(=O)(O)=C=C; barrier 2.95 ± 0.03 eV; energy change 2.52 ± 0.03 eV  ([1,3] hydrogen shift)
5. C=C=COS(=C)(=O)C=C; barrier 3.52 ± 0.03 eV; energy change 2.55 ± 0.03 eV  ([3,3] sigmatropic shift)
6. O=CC12CCS(=O)C1C2; barrier 3.65 ± 0.03 eV; energy change -1.20 ± 0.03 eV


Start: C=CS(=O)(=O)CCC(=O)O
1. O=C1CCS(=O)(=O)CCO1; barrier 2.30 ± 0.03 eV; energy change -0.21 ± 0.03 eV
2. O=S12=CCOC(O)(CC1)O2; barrier 2.47 ± 0.03 eV; energy change 2.13 ± 0.03 eV
3. C=CS(=O)(O)=CCC(=O)O; barrier 2.64 ± 0.03 eV; energy change 2.02 ± 0.03 eV  ([1,3] hydrogen shift)
4. C=CS1(=O)=CCC(O)(O)O1; barrier 2.75 ± 0.03 eV; energy change 2.45 ± 0.03 eV
5. O=S(=O)=CCOC1(O)CC1; barrier 3.39 ± 0.03 eV; energy change 2.59 ± 0.03 eV


Start: C=CS(=O)(=O)CCOC(F)(F)F
1. C=CS(=O)(O)=CCOC(F)(F)F; barrier 2.81 ± 0.04 eV; energy change 1.84 ± 0.04 eV  ([1,3] hydrogen shift)
2. C=C=S(=O)(O)CCOC(F)(F)F; barrier 2.88 ± 0.04 eV; energy change 2.48 ± 0.04 eV  ([1,3] hydrogen shift)


Start: C=CS(=O)(=O)CCC#N
1. O=S1(=O)CC=C=NCC1; barrier 2.48 ± 0.03 eV; energy change 0.86 ± 0.03 eV
2. C=CS(=O)(O)=CCC#N; barrier 2.67 ± 0.03 eV; energy change 2.04 ± 0.03 eV  ([1,3] hydrogen shift)
3. C=C=S(=O)(O)CCC#N; barrier 2.90 ± 0.03 eV; energy change 2.46 ± 0.03 eV  ([1,3] hydrogen shift)
4. O=S12=CCN=C(CC1)O2; barrier 2.94 ± 0.03 eV; energy change 2.67 ± 0.03 eV
5. C=C=S1(=O)CCC(=N)O1; barrier 3.87 ± 0.03 eV; energy change 2.59 ± 0.03 eV
6. C=CS(=O)(=O)CC=C=N; barrier 4.02 ± 0.03 eV; energy change 1.09 ± 0.03 eV


Start: C=CS(=O)(=O)CCc1ccc(N)cc1
1. NC1=CC2OS3(=O)=CCC2(C=C1)CC3; barrier 3.08 ± 0.04 eV; energy change 2.33 ± 0.04 eV


Start: C=CS(=O)(=O)CCc1ccc(C)cc1
1. Cc1ccc(C[C@H]2[C@H](C)S2(=O)=O)cc1; barrier 3.57 ± 0.10 eV; energy change 0.51 ± 0.04 eV


Start: C=CS(=O)(=O)CCCC#N
1. C=CS(=O)(O)=CCCC#N; barrier 2.69 ± 0.03 eV; energy change 1.91 ± 0.03 eV  ([1,3] hydrogen shift)
2. C=C=N.C=CS(=O)(=O)C=C; barrier 3.06 ± 0.03 eV; energy change 2.32 ± 0.03 eV
3. N#CC1CC=S(=O)(O)CC1; barrier 3.37 ± 0.03 eV; energy change 1.07 ± 0.03 eV
4. C[C@H]1[C@@H](CCC#N)S1(=O)=O; barrier 3.41 ± 0.09 eV; energy change 0.57 ± 0.03 eV


Start: C#CCCCS(=O)(=O)C=C
1. C#CCCC=S(=O)(O)C=C; barrier 2.77 ± 0.03 eV; energy change 2.07 ± 0.03 eV  ([1,3] hydrogen shift)
2. O=S12=CCC(=CO1)CCC2; barrier 3.48 ± 0.09 eV; energy change 1.38 ± 0.03 eV
3. C#CCC[C@H]1[C@@H](C)S1(=O)=O; barrier 3.56 ± 0.09 eV; energy change 0.56 ± 0.03 eV
4. C#CC1CC=S(=O)(O)CC1; barrier 3.68 ± 0.03 eV; energy change 1.06 ± 0.03 eV
5. C=CS1(=O)=CCCC(=C)O1; barrier 4.60 ± 0.03 eV; energy change 1.16 ± 0.03 eV


Start: C=CS(=O)(=O)CCC(N)=O
1. C=CS(=O)(=O)CCC(=N)O; barrier 2.05 ± 0.03 eV; energy change 0.54 ± 0.03 eV  ([1,3] hydrogen shift)
2. NC12CCS(=O)(=CCO1)O2; barrier 2.31 ± 0.03 eV; energy change 2.14 ± 0.03 eV
3. O=C1CCS(=O)(O)=CCN1; barrier 2.35 ± 0.03 eV; energy change 1.52 ± 0.03 eV
4. C=CS1(=O)(O)CCC(=O)N1; barrier 2.46 ± 0.03 eV; energy change 2.32 ± 0.03 eV
5. C=CS1(=O)=CCC(N)(O)O1; barrier 2.53 ± 0.03 eV; energy change 2.52 ± 0.03 eV
6. C=CS(=O)(O)=CCC(N)=O; barrier 2.71 ± 0.03 eV; energy change 1.83 ± 0.03 eV  ([1,3] hydrogen shift)
7. C=CS(=O)(=O)CC.N=C=O; barrier 3.76 ± 0.03 eV; energy change 0.68 ± 0.03 eV  (loss of isocyanic acid)


Start: C=CS(=O)(=O)CCc1ccccc1
1. C=CS(=O)(O)=CCc1ccccc1; barrier 2.75 ± 0.04 eV; energy change 2.09 ± 0.04 eV  ([1,3] hydrogen shift)